[4+2] cycloaddition: 6 computed examples (gas phase, no zero-point energy; relative to separate molecules; ±4 kJ/mol)

(barrier, reaction energy; kJ/mol)
C/C=C(\C)N=S.NCC(N)=C=O>>CC1=NS[C@@](N)(CN)C(=O)[C@@H]1C  13  -287
CC(=C=N)N=O.FC1=CN=CC1>>C[C@@]1(N=O)C(=N)[C@H]2C[C@]1(F)C=N2  89  -152
C=C1N=CC1O.N=C1CC1O>>O[C@@H]1C2=N[C@H]1[C@]1(C[C@@H]1O)NC2  123  -33
C=CCC(C)Br.N=CC=O>>C[C@@H](Br)C[C@@H]1COC=CN1  138  -92
C=C(C)C(N)=O.C=C(C)P(C)Cl>>CC1=C(N)OCC(C)(P(C)Cl)C1  140  -50
C=C1CPSS1.CCOc1onnc1Br>>CCO[C@@]12ON(C[C@]13CPSS3)N=C2Br  146  -2